Loss of hydrogen cyanide, calculated reaction energy (gas phase, electronic energies; products apart; closed-shell steps only; ±0.8 kcal/mol)

reaction energy in kcal/mol
- C=NNC(=C)OC → C#N.C=C(N)OC: -18.7
- CC(C)COC(=O)OCCC#N → C#N.C=COC(=O)OCC(C)C: 29.9
- C=C[C@@](C)(N)[C@@](N)(N=C)OC → C#N.C=CC(C)(N)[C-]([NH3+])OC: 59.2
- C=C(CN)C(Br)OC=N → C#N.C=C(CN)C(O)Br: 11.2
- N#CCCOC(=O)OCCCO → C#N.C=COC(=O)OCCCO: 27.8